Easiest reactions found, calculated (electronic energies, gas phase; products apart; ±0.6 kcal/mol)

reaction, barrier, reaction energy (kcal/mol)
C=NC1(Br)C(P)=C1CS>>Br.C=NC1=C(CS)C1=P,20.7,22.6
C=NC1(Br)C(P)=C1CS>>Br.C=NC1=C(P)C/1=C\S,25.1,27.3
C=NC1(Br)C(P)=C1CS>>C/N=C(\Br)C(=C=P)CS,32.8,-21.6
C=NC1(Br)C(P)=C1CS>>PC1=C2CSCNC12Br,37.8,-7.5
C=NC1(Br)C(P)=C1CS>>C/N=C(\Br)C(P)=C=CS,48.1,-17.2
C=NC1(Br)C(P)=C1CS>>C#N.PC1=C(Br)C1CS,56.5,13.4